[4+2] cycloaddition, calculated (gas phase, electronic energies; relative to separate molecules; ±3 kJ/mol)

barrier, reaction energy in kJ/mol
C#CCBr.C1=CCC=C1 | BrCC1=C[C@H]2C=C[C@@H]1C2 | 80 | -153
C=CCBr.c1ccoc1 | BrC[C@H]1C[C@H]2C=C[C@@H]1O2 | 93 | -59
C#CCBr.C=C/C=C/OC | COC1C=CCC=C1CBr | 96 | -245
C#CCBr.C=C/C=C/OC | COC1C=CCC(CBr)=C1 | 96 | -240
C=C(C)CBr.C=C/C=C/OC | CO[C@H]1C=CCC[C@]1(C)CBr | 101 | -160
C=CC(=O)N=C.C=COC(=S)Cl | C=CC1=NCCC(OC(=S)Cl)O1 | 112 | -162
C=CC(=C)C.N#CCCBr | CC1=CCN=C(CCBr)C1 | 126 | -105
C=C/C=C/OC.Cc1ccc(CBr)cc1 | CO[C@H]1C=CC[C@@H]2C=C(CBr)C=C[C@@]21C | 160 | -19
BrCOc1ccccc1.c1ccoc1 | BrCOC1=C[C@H]2[C@@H](C=C1)[C@H]1C=C[C@@H]2O1 | 182 | 78
CC(C)=C(S)Cl.N=C1C=CC1Br | CC1(C)[C@H]2C=C(N[C@]1(S)Cl)[C@@H]2Br | 183 | 110